Calculated start, saddle point and product (gas phase, electronic energies; ±0.8 kcal/mol)

C1=CN(c2ccco2)C=CN1 → C1=CN2[C@@H]3[C@H](N1)[C@H]1C=C[C@]32O1

Reactant (Å):
C 1.328 2.110 -0.631
C 1.275 0.993 0.095
N 0.557 -0.159 -0.323
C -0.017 -0.042 -1.620
C 0.046 1.082 -2.334
N 0.603 2.279 -1.831
C -0.193 -0.817 0.646
C -0.268 -2.126 0.993
C -1.249 -2.211 2.031
C -1.681 -0.944 2.244
O -1.060 -0.074 1.404
H 1.921 2.950 -0.307
H 1.802 0.904 1.031
H -0.484 -0.933 -2.006
H -0.356 1.122 -3.333
H 1.099 2.812 -2.526
H 0.319 -2.919 0.564
H -1.573 -3.090 2.559
H -2.380 -0.512 2.935

Transition state (Å), 69.3 kcal/mol above it:
C 1.158 1.938 -0.158
C 1.991 0.916 0.094
N 1.576 -0.445 -0.143
C 0.435 -0.473 -1.031
C -0.626 0.479 -0.903
N -0.167 1.786 -0.532
C 0.550 -0.915 0.747
C -0.287 -2.091 0.642
C -1.568 -1.617 0.701
C -1.446 -0.170 0.740
O -0.196 0.062 1.333
H 1.493 2.958 -0.043
H 3.000 1.063 0.441
H 0.360 -1.337 -1.667
H -1.348 0.488 -1.709
H -0.588 2.561 -1.010
H 0.058 -3.085 0.409
H -2.479 -2.173 0.564
H -2.225 0.482 1.115

Product (Å), at 62.0 kcal/mol:
C 1.131 1.961 -0.148
C 1.996 0.967 0.113
N 1.681 -0.404 -0.179
C 0.423 -0.513 -0.904
C -0.713 0.467 -0.767
N -0.206 1.806 -0.508
C 0.550 -0.954 0.558
C -0.321 -2.177 0.658
C -1.555 -1.628 0.606
C -1.361 -0.108 0.589
O -0.147 -0.006 1.326
H 1.447 2.987 -0.031
H 2.988 1.161 0.481
H 0.403 -1.263 -1.677
H -1.373 0.463 -1.630
H -0.572 2.532 -1.098
H -0.031 -3.213 0.616
H -2.499 -2.147 0.567
H -2.152 0.499 1.018

Bond lengths, start to saddle to product (Å; atoms in order): C4-C7 2.40, 1.83, 1.53; C5-C10 5.29, 1.95, 1.61